Calculated reaction energies (gas phase, electronic energies; reactants and products apart; closed-shell steps only; machine-learned potential, ±0.6 kcal/mol)

Start: C=C1CS/C(=N\NC)C1O
- C=C(C=O)CS[C]NNC: ΔE = 40.9 kcal/mol
- C/N=N/[C@]12SC[C@@]1(C)[C@@H]2O: ΔE = 30.1 kcal/mol
- C=C1CSC(=N)C1O.C=N: ΔE = 1.8 kcal/mol
- C=CCS/C(C=O)=N\NC: ΔE = 10.6 kcal/mol

Start: C[C@H](N)[C@@H](Br)N=O
- CC=N.O/N=C/Br: ΔE = 8.2 kcal/mol
- C=CN.O/N=C/Br: ΔE = 11.2 kcal/mol
- C[C@H](N=O)[C@H](N)Br: ΔE = -5.4 kcal/mol
- CC(N)/C(Br)=N\O: ΔE = -15.2 kcal/mol  ([1,3] hydrogen shift)

Start: CCC(C)/C(Br)=N/S
- Br.CCC(C)C#[N+][S-]: ΔE = 23.1 kcal/mol  (loss of hydrogen bromide)
- CC/C(C)=C(\Br)NS: ΔE = 11.5 kcal/mol  ([1,3] hydrogen shift)

Start: C=NCCNC.OCC(Cl)=C=S
- CNCCNCC(=S)/C(Cl)=C/O: ΔE = -35.9 kcal/mol  (addition)
- CNC/C=N/C/C(S)=C(/Cl)CO: ΔE = -32.3 kcal/mol  (addition)

Start: C=C(C)/C=N/Cl.ONC1(F)CS1
- C=C(C)[C@H](NCl)N(O)[C@]1(F)CS1: ΔE = -6.7 kcal/mol  (addition)
- C/C(=C/NCl)C[C@H]1S[C@]1(F)NO: ΔE = -13.9 kcal/mol  (addition)
- C[C@H](/C=N/Cl)CON[C@]1(F)CS1: ΔE = -11.0 kcal/mol  (addition)

Start: C=C1[C@H](C(=O)[SiH3])[C@@H]1CC
- C=C(/C=C/C)/C=C(\O)[SiH3]: ΔE = -18.7 kcal/mol
- CC/C=C1/C=C([SiH3])OC1: ΔE = -26.6 kcal/mol  ([3,3] sigmatropic shift)
- C=C1[C@H]([C@@H]2O[SiH2]2)[C@@H]1CC: ΔE = -2.9 kcal/mol
- C=C1/C(=C(\O)[SiH3])C1CC: ΔE = 10.2 kcal/mol  ([1,3] hydrogen shift)